Easiest reactions found, calculated (electronic energies, gas phase; reactants and products apart; closed-shell steps only)

NC(=O)CCC(=O)[N+](=O)[O-]
→ O=C1CCC(=O)N1.O=NO: Ea = 105 ± 3 kJ/mol; ΔE -52 ± 3 kJ/mol
→ NC(=O)CCC(=O)ON=O: Ea = 122 ± 3 kJ/mol; ΔE -53 ± 3 kJ/mol
→ NC(=O)CC=C=O.O=NO: Ea = 168 ± 3 kJ/mol; ΔE 86 ± 3 kJ/mol

---

O=C1CSC(Cl)=C=N1
→ C=C=O.N#CC(=S)Cl: Ea = 105 ± 2 kJ/mol; ΔE -9 ± 2 kJ/mol
→ N#CC1(Cl)SCC1=O: Ea = 133 ± 2 kJ/mol; ΔE -111 ± 2 kJ/mol
→ C=S.O=C=NC#CCl: Ea = 168 ± 2 kJ/mol; ΔE 107 ± 2 kJ/mol
→ OC1=CSC(Cl)=C=N1: Ea = 274 ± 3 kJ/mol; ΔE 39 ± 2 kJ/mol

---

C[C@@H]([BH2-][O+]1CS[C@@]1(F)Br)NO
→ C=S.CC([BH2-]/[O+]=C(\F)Br)NO: Ea = 136 ± 3 kJ/mol; ΔE 45 ± 3 kJ/mol
→ C=S.CC([BH2-]/[O+]=C(/F)Br)NO: Ea = 147 ± 3 kJ/mol; ΔE 34 ± 3 kJ/mol

---

BrCCC1CC1.C#CC(=O)CF
→ OC(=C=CC(CBr)C1CC1)CF: Ea = 274 ± 4 kJ/mol; ΔE -79 ± 4 kJ/mol

---

O=CCCC(=O)F
→ O=C1CCC(F)O1: Ea = 183 ± 2 kJ/mol; ΔE -36 ± 2 kJ/mol
→ OC1CC=C(F)O1: Ea = 222 ± 2 kJ/mol; ΔE 87 ± 2 kJ/mol
→ OC1(F)CC=CO1: Ea = 232 ± 2 kJ/mol; ΔE 41 ± 2 kJ/mol
→ F.O=C=CCC=O: Ea = 272 ± 2 kJ/mol; ΔE 136 ± 2 kJ/mol
→ O=C(F)C/C=C/O: Ea = 299 ± 2 kJ/mol; ΔE 40 ± 2 kJ/mol
→ O=C(F)C/C=C\O: Ea = 308 ± 2 kJ/mol; ΔE 35 ± 2 kJ/mol
→ O=CC/C=C(/O)F: Ea = 330 ± 2 kJ/mol; ΔE 106 ± 2 kJ/mol

---

C#CN.S
→ C=C=N.S: Ea = 116 ± 1 kJ/mol; ΔE -59 ± 1 kJ/mol

---

N#CN(F)N1NO1.N=NOC(=N)N
→ N=NOC(=N)NC(=N)N(F)N1NO1: Ea = 121 ± 4 kJ/mol; ΔE -102 ± 4 kJ/mol

---

C#C.CS
→ C=CSC: Ea = 186 ± 1 kJ/mol; ΔE -165 ± 1 kJ/mol
→ C=CCS: Ea = 311 ± 9 kJ/mol; ΔE -162 ± 1 kJ/mol